Calculated reaction energies (electronic energies, gas phase; reactants and products apart; closed-shell steps only; machine-learned potential, ±3 kJ/mol)

product, reaction energy (kJ/mol)

**C=CO.C[Si](C)(C)C1CS1**
C[C@@H](O)[C@@]1([Si](C)(C)C)CS1	-110
C[C@@H](O)C[Si](C)(C)[C@H]1CS1	-91

* * *

**COCC(C)(Cl)C=C=S**
COC/C(C)=C/[C]SCl	68
COC/C(C)=C\C(=S)Cl	-22
C=C(C=C=S)COC.Cl	72
COCC(C)(Cl)C#CS	64
C#CS.C=C(Cl)COC	185
C[C@@H]1C(=S)OC[C@]1(C)Cl	-160
COC/C(Cl)=C\C(C)=S	-7